Isomers, calculated energies in kJ/mol (gas phase, electronic energies; best shapes found; machine-learned potential)

| isomer | energy |
|---|---|
| C=C1NC(=O)[C@H]2C[C@H]2[C@@H]1Br | 0 |
| C=C1N=C(O)[C@H]2C[C@H]2[C@@H]1Br | 40 ± 3 |
| OC1=C[C@H]2CCC(=N1)[C@H]2Br | 161 ± 3 |
| CC1=N[C@@]2(O)[C@H]3[C@@H]([C@@H]1Br)[C@@H]32 | 161 ± 3 |
| CC1=NC(O)=C2C[C@H]2[C@@H]1Br | 181 ± 3 |
| CC(=C/Br)/N=C(/O)C1C=C1 | 248 ± 3 |

| isomer | energy |
|---|---|
| C=C/C(=C\C(=C)F)CC | 0 |
| CC#C/C(=C\CF)CC | 50 ± 3 |
| C=CC(=C=C(C)F)CC | 56 ± 3 |
| CC/C=C(\C#CF)CC | 131 ± 3 |

| isomer | energy |
|---|---|
| CCOC(=O)CC(C)=O | 0 |
| CCOC(=O)C(C)C=O | 26 ± 2 |
| C=C(C)OC(=O)OCC | 44 ± 2 |
| C=C(CO)C(=O)OCC | 60 ± 2 |
| CCOC(=O)C1(C)CO1 | 108 ± 2 |

| isomer | energy |
|---|---|
| N[C@H]1C(S)=PC(=S)[C@H]1Br | 0 |
| NC1=[PH]=C([S-])C(Br)C1=[SH+] | 1 ± 3 |
| N[C@H]1P2C(=S)[C@@H](Br)[C@]12S | 82 ± 3 |
| [NH2+]=C[C@]1(S)P=C([S-])[C@H]1Br | 160 ± 3 |
| [NH2+]=C[C@]1([S-])PC(=S)[C@H]1Br | 164 ± 3 |

| isomer | energy |
|---|---|
| CC(=O)C(C)(F)Br | 0 |
| C/C(O)=C(/F)CBr | 47 ± 2 |
| C=C(F)C(C)(O)Br | 52 ± 2 |
| C=C(F)C(O)CBr | 73 ± 2 |

| isomer | energy |
|---|---|
| CC1(O)C=C(OCO)CC1 | 0 |
| CCC(C)(O)C(=C=O)CO | 30 ± 2 |
| CCC(C)(O)C#COCO | 176 ± 2 |